Calculated relative energies of isomers, kcal/mol (electronic energies, gas phase; best shapes found; ±0.7 kcal/mol)

isomer,energy
CNC(=S)N(CBr)C(=O)Br,0.0
CNC(=S)O/C(Br)=N/CBr,20.1
C/N=C(/S)O/C(Br)=N/CBr,32.3
C=NC(Br)(Br)OC(=S)NC,33.2